Calculated relative energies of isomers, kJ/mol (electronic energies, gas phase; best shapes found)

Cl[C@@H]1C[SiH2]CC=C[C@H]1C1CC1  0
[SiH3][C@@H]1CCC=C(C2CC2)[C@@H]1Cl  9 ± 3
C=C/C=C(\C(Cl)C[SiH3])C1CC1  86 ± 3
C/C=C/C1([C@@H](Cl)C[SiH3])[C@@H]2C[C@H]21  170 ± 3

---

CCC(S)(CO)C(=O)CO  0
CC[C@@]1(CO)S[C@@]1(O)CO  38 ± 3
CCC(S)(CO)/C(O)=C\O  66 ± 3
CC[C@@](S)(CO)[C@@]1(O)CO1  92 ± 3

---

BC[C@@]1(Br)OCC[C@@](C)(F)S1  0
B/C=C(\Br)OCCC(C)(F)S  52 ± 3
BC[C@](O)(Br)S[C@](C)(F)C=C  62 ± 3
BCC(S)(Br)OC/C=C(/C)F  81 ± 3

---

ClC=C=CCl  0
C#CC(Cl)Cl  16 ± 1
ClC1=CC1Cl  57 ± 1